Calculated reaction energies (gas phase, electronic energies; reactants and products apart; closed-shell steps only; machine-learned potential)

Reactant: COC[C@@](C)(OC)[C@H](C)O
Product: CO.CO/C=C(/C)C(C)O
Reaction energy: +15 ± 1 kcal/mol

Reactant: COC[C@@](C)(OC)[C@H](C)O
Product: C=C(COC)C(C)O.CO
Reaction energy: +18 ± 1 kcal/mol

Reactant: COC[C@@](C)(OC)[C@H](C)O
Product: C.COCC(C)(C=O)OC
Reaction energy: +12 ± 1 kcal/mol

Reactant: COC[C@@](C)(OC)[C@H](C)O
Product: CC=O.COCC(C)OC
Reaction energy: +15 ± 1 kcal/mol

Reactant: COC[C@@](C)(OC)[C@H](C)O
Product: CO[C@]1(C)COC[C@H]1C.O
Reaction energy: -5 ± 1 kcal/mol

Reactant: COC[C@@](C)(OC)[C@H](C)O
Product: CC[C@H](O)[C@](C)(O)COC
Reaction energy: -16 ± 1 kcal/mol

---

Reactant: O=C1NC1(Cl)C#CBr
Product: N=C1OC1(Cl)C#CBr
Reaction energy: +5 ± 1 kcal/mol

Reactant: O=C1NC1(Cl)C#CBr
Product: N=C(C#CBr)C(=O)Cl
Reaction energy: -28 ± 1 kcal/mol

Reactant: O=C1NC1(Cl)C#CBr
Product: N=C1OC(Br)=C=C1Cl
Reaction energy: +1 ± 1 kcal/mol

Reactant: O=C1NC1(Cl)C#CBr
Product: Cl.O=C1N=C1C#CBr
Reaction energy: +13 ± 1 kcal/mol

Reactant: O=C1NC1(Cl)C#CBr
Product: O=C=NC(Cl)=C=CBr
Reaction energy: -42 ± 1 kcal/mol

---

Reactant: O=C(CO)NS
Product: OC/C(O)=N\S
Reaction energy: +13 ± 1 kcal/mol

Reactant: O=C(CO)NS
Product: N=C(CO)OS
Reaction energy: +22 ± 1 kcal/mol

Reactant: O=C(CO)NS
Product: OC1(NS)CO1
Reaction energy: +32 ± 1 kcal/mol

Reactant: O=C(CO)NS
Product: O/C=C(/O)NS
Reaction energy: +25 ± 1 kcal/mol

Reactant: O=C(CO)NS
Product: CO.O=C=[NH+][S-]
Reaction energy: +55 ± 1 kcal/mol

Reactant: O=C(CO)NS
Product: CO.O=C=NS
Reaction energy: +24 ± 1 kcal/mol

Reactant: O=C(CO)NS
Product: O=CC(=O)NS.[H][H]
Reaction energy: +31 ± 1 kcal/mol

---

Reactant: C=C(O)CC(F)=C=CCCl
Product: O[C@@]12C/C(=C/CCl)[C@]1(F)C2
Reaction energy: +4 ± 1 kcal/mol

Reactant: C=C(O)CC(F)=C=CCCl
Product: C=C(F)/C=C\CCl.C=C=O
Reaction energy: 0 ± 1 kcal/mol

Reactant: C=C(O)CC(F)=C=CCCl
Product: CC(=O)CC(F)=C=CCCl
Reaction energy: -11 ± 1 kcal/mol

Reactant: C=C(O)CC(F)=C=CCCl
Product: C=C(O)CC#C/C=C\Cl.F
Reaction energy: +6 ± 1 kcal/mol

Reactant: C=C(O)CC(F)=C=CCCl
Product: O=C1CC(F)=CC(CCl)C1
Reaction energy: -47 ± 1 kcal/mol

---

Reactant: N=N/C(=C/N)CN
Product: NCC1=NNC1N
Reaction energy: +12 ± 1 kcal/mol

Reactant: N=N/C(=C/N)CN
Product: C=N.NC=C=NN
Reaction energy: +45 ± 1 kcal/mol

Reactant: N=N/C(=C/N)CN
Product: N#N.N/C=C\CN
Reaction energy: -45 ± 1 kcal/mol

Reactant: N=N/C(=C/N)CN
Product: N=C/C(CN)=N/N
Reaction energy: -2 ± 1 kcal/mol

---

Reactant: C=C(Cl)C1=COC(=C=S)N1C
Product: C/N=C1/OC=C=C(Cl)CC1=S
Reaction energy: +6 ± 2 kcal/mol

---

Reactant: ClC1C=CCN1.[BH2-]1C2N=C[NH+]12
Product: ClC1NC=CC1N1C[NH+]2[BH2-]C12
Reaction energy: -19 ± 1 kcal/mol

Reactant: ClC1C=CCN1.[BH2-]1C2N=C[NH+]12
Product: N#C[BH2-]/[NH+]=C/[C@@H]1CN[C@@H](Cl)C1
Reaction energy: -78 ± 1 kcal/mol

Reactant: ClC1C=CCN1.[BH2-]1C2N=C[NH+]12
Product: Cl[C@@H]1C[C@@H](N2C=[N+]3[BH2-][C@H]23)CN1
Reaction energy: -17 ± 1 kcal/mol

---

Reactant: CC1(F)CC=C1COC(=O)O
Product: C=C/C(COC(=O)O)=C(\C)F
Reaction energy: -7 ± 1 kcal/mol

Reactant: CC1(F)CC=C1COC(=O)O
Product: C=C1[C@@H](OC(=O)O)C[C@]1(C)F
Reaction energy: -2 ± 1 kcal/mol

Reactant: CC1(F)CC=C1COC(=O)O
Product: CC1(F)CC=C1CO.O=C=O
Reaction energy: 0 ± 1 kcal/mol

Reactant: CC1(F)CC=C1COC(=O)O
Product: C=C1CC=C1COC(=O)O.F
Reaction energy: +17 ± 1 kcal/mol